Substituent effects on [R]C=CCCl with formonitrile oxide ([3+2] cycloaddition), computed (gas phase, no zero-point energy; relative to separate molecules; lowest routes found; machine-learned potential, ±0.7 kcal/mol)

R = 2-hydroxyethyl: C#[N+][O-].OCC/C=C/CCl → OCC[C@H]1ON=C[C@@H]1CCl

| R | barrier relative to R = H (kcal/mol) | reaction energy (kcal/mol) |
|---|---|---|
| cyano | -0.3 | -39.6 |
| trifluoromethoxy | 0.9 | -49.9 |
| hydroxymethyl | -0.1 | -46.6 |
| propargyl | 0.4 | -47.3 |
| hydroxy | -0.4 | -49.4 |
| H | 0.0 | -44.5 |
| 2-hydroxyethyl | 0.4 | -47.9 |
| dimethylamino | 0.7 | -45.5 |
| 2-thienyl | -0.1 | -41.4 |
(R = H: 12.9 kcal/mol)